Computed reactions, easiest found (gas phase, no zero-point energy; products apart; machine-learned potential, ±0.6 kcal/mol)

C[BH2-]C([N+]#N)C1CC1
  CBCC1CC1.N#N   ΔE -59.4 kcal/mol, barrier 4.3 kcal/mol
  CBC(N=N)C1CC1   ΔE -6.6 kcal/mol, barrier 24.7 kcal/mol